Partners for COCOCOC(F)(F)F: lowest computed barriers found (electronic energies, gas phase; reactants and products apart; closed-shell steps only)

| partner | products | barrier (kJ/mol) | reaction energy (kJ/mol) |
|---|---|---|---|
| dimethylborane | COC(F)(F)F.COCOB(C)C | 245 ± 4 | -194 ± 4 |
| methanethiol | CO.CSCOCOC(F)(F)F | 252 ± 4 | -12 ± 4 |
| boron trifluoride | COCOCOB(F)F.FC(F)(F)F | 315 ± 4 | +30 ± 4 |
| cyclopentadiene | COCOC(OC(F)(F)F)C1CC=CC1 | 380 ± 4 | -93 ± 4 |
| methanol | C.OCOCOC(F)(F)F.[CH]O | 412 ± 4 | +258 ± 4 |
| methylamine | CCN.OCOCOC(F)(F)F | 427 ± 9 | -42 ± 4 |